Loss of bromide, calculated (electronic energies, gas phase; products in contact; closed-shell steps only; ±0.02 eV)

(barrier, reaction energy; eV)
C=C(Br)CC[O-] → C#CCCO.[Br-]: 0.27, -1.26
C=C(Br)CC([O-])CC#N → C#CCC(O)CC#N.[Br-]: 0.51, -0.92
C=C(Br)CC[O-] → C=C1CCO1.[Br-]: 1.01, -1.42
C=C(Br)CC[O-] → C=C=CCO.[Br-]: 1.35, -1.42
C=C(Br)CC([O-])CC#N → C=C=CC(O)CC#N.[Br-]: 1.54, -0.77
C=C[C@@]1([SiH3])CC(N)=N[C@H]1CBr → C=CC1([SiH3])CC(N)=[NH+]C1=C.[Br-]: 2.43, -0.35
CC(N)/C(Br)=C\N → C/C(N)=C\C=[NH2+].[Br-]: 2.90, -0.25
CC(N)/C(Br)=C\N → CC(N)C1=C[NH2+]1.[Br-]: 3.09, 3.04